Calculated reactions (gas phase, electronic energies; from a machine-learned potential, ±2 kJ/mol)

C[C@@H]1[C@@H:1]2[CH2:2][C@@:3]1(O)[S:4]2>>CC([CH:1]=[CH2:2])[C:3](O)=[S:4]
broken C1-S4, C2-C3
activation energy 163 kJ/mol, ΔE = -136 kJ/mol

C[C@@H:1]1[C@@H:2]2C[C@@:3]1(O)[S:4]2>>C/[CH:1]=[CH:2]\C[C:3](O)=[S:4]
broken C1-C3, C2-S4
activation energy 168 kJ/mol, ΔE = -139 kJ/mol

C[C@@H]1[C@H]2S[C@:2]1([OH:3])[CH2:1]2>>C[C@@H]1[C@H]([CH3:1])S[C:2]1=[O:3]
broken C1-C2, O3-H4; formed C1-H4
activation energy 283 kJ/mol, ΔE = -191 kJ/mol

C[C@@H:1]1[C@@H]2C[C@@:2]1([OH:3])S2>>C[CH2:1]C1C[C:2](=[O:3])S1
broken C1-C2, O3-H4; formed C1-H4
activation energy 284 kJ/mol, ΔE = -189 kJ/mol